Isomers, calculated energies in kcal/mol (gas phase, no zero-point energy; best shapes found; from a machine-learned potential)

isomer,energy
C=C1C=CC[SiH](N)S1,0.0
C1=C2CN[SiH](CC1)S2,18.5 ± 0.6
CC/C=C1/CN=[SiH]S1,43.2 ± 0.6
S=C1CN[Si@H]2CC[C@H]12,61.5 ± 0.6

isomer,energy
CNC(C)(C)COC=O,0.0
C=NC(C)(C)COCO,18.6 ± 0.7
CN(C)C1(C)COCO1,19.2 ± 0.7
CN1OCOCC1(C)C,41.6 ± 0.7

isomer,energy
C#C/C(C)=C(\N)C=C,0.0
C=C=C(C)C(=N)C=C,0.3 ± 0.6
C#CC(=C)/C(N)=C\C,7.1 ± 0.6
C#CC1(C)CC=C1N,11.8 ± 0.6
C#C/C(C)=C(\[NH3+])[C-]=C,69.9 ± 0.6

isomer,energy
C=CC(=[NH2+])COC(C)=O,0.0
C/C=C(N)\C=[O+]\C(C)=O,19.6 ± 0.6
C=CC1([NH3+])COC(=C)O1,32.0 ± 0.6
C=CC(=N)COC(C)=[OH+],33.5 ± 0.6

isomer,energy
CC(=O)/C(F)=C\O,0.0
C[C@H]1OC(=O)[C@@H]1F,0.3 ± 0.5
C/C(O)=C(\F)C=O,0.9 ± 0.5
CC(=O)O/C=C/F,3.2 ± 0.5
CC(=O)C(F)C=O,3.4 ± 0.5
C=C(O)C(F)C=O,13.1 ± 0.5
C=C1O[C@H](O)[C@@H]1F,23.8 ± 0.5

isomer,energy
CC(=[NH2+])F,0.0
C=C([NH3+])F,21.7 ± 0.3
FC1C[NH2+]1,29.9 ± 0.3

isomer,energy
C=C1CCC[C@H]2OC(=O)[C@@H]12,0.0
C=C1CCCC(O)C1=C=O,14.1 ± 0.4
O=C1CC2=C1C(O)CCC2,14.3 ± 0.4
C=C(CCC)C(=C=O)C=O,19.5 ± 0.4
C=C(C=C=O)CCCC=O,23.5 ± 0.4
C=CC(O)C(=C=O)C(=C)C,35.3 ± 0.4
CC(=C=C=O)CCCC=O,37.0 ± 0.4
CC12CCCC(O)=C1C2=O,39.6 ± 0.4

isomer,energy
OCC1NCC(F)=NO1,0.0
F[C@H]1CN[C@@H]2CON1O2,28.7 ± 0.7
ON1OCC=NCC1F,42.3 ± 0.7

isomer,energy
[NH2+]=C(O)CCO,0.0
[NH3+]C1(O)CCO1,23.9 ± 0.4
N=C(O)CC[OH2+],31.9 ± 0.4
N=C([OH2+])CCO,47.5 ± 0.4

isomer,energy
NCNCC(N)C(N)=O,0.0
N=C(O)C(N)CNCN,14.5 ± 0.6
NCNC[C@H]1N[C@@]1(N)O,33.6 ± 0.6